Computed reactions and their energies (gas phase, electronic energies; products apart; machine-learned potential, ±0.6 kcal/mol)

C[C@H](N(C)N)[C@](N)(O)F
- CC(C(N)=O)N(C)N.F: energy change -2.0 kcal/mol  (loss of hydrogen fluoride)
- CC(C(=N)O)N(C)N.F: energy change 11.4 kcal/mol  (loss of hydrogen fluoride)
- CC(C(=N)F)N(C)N.O: energy change 19.4 kcal/mol  (loss of water)
- C=N[C@@H](C)[C@](N)(O)F.N: energy change -9.5 kcal/mol  (loss of ammonia)
C/C(O)=C(\CBr)NO
- CC(=O)C(=N)CBr.O: energy change -34.5 kcal/mol  (loss of water)
- C=C(NO)C(C)(O)Br: energy change 0.2 kcal/mol  ([1,3] shift of a group)
- Br.C=C(NO)C(C)=O: energy change 7.9 kcal/mol  (loss of hydrogen bromide)
- Br.C=C(O)C(=C)NO: energy change 21.2 kcal/mol  (loss of hydrogen bromide)
- CC(=O)/C(CBr)=N\O.[H][H]: energy change 16.6 kcal/mol  (loss of hydrogen)